Computed reactions, easiest found (electronic energies, gas phase; products apart; closed-shell steps only; machine-learned potential)

From N#CC1NCS1

| product | reaction energy (kJ/mol) | barrier (kJ/mol) | kind |
|---|---|---|---|
| C=[NH+]C([S-])C#N | 89 ± 2 | 133 ± 2 | ring opening |
| N#C/C=[NH+]/C[S-] | 87 ± 2 | 134 ± 9 | ring opening |

---

From CC1=C(Cl)C2(N=NB2S)S1

| product | reaction energy (kJ/mol) | barrier (kJ/mol) | kind |
|---|---|---|---|
| CC1=C(Cl)/C(=N\N=BS)S1 | -49 ± 3 | 94 ± 3 | ring opening |
| CC(=S)/C(Cl)=C1/N=NB1S | 2 ± 3 | 109 ± 3 | ring opening |
| CC1SC(/N=N\B=S)=C1Cl | -23 ± 3 | 154 ± 3 |  |
| CC1=C(Cl)C(/N=N\B=S)S1 | -36 ± 3 | 198 ± 3 |  |

---

From C=C(F)C(=C)C#CNO

| product | reaction energy (kJ/mol) | barrier (kJ/mol) | kind |
|---|---|---|---|
| C=C(F)C(C)=C=C=NO | -29 ± 3 | 252 ± 3 | [1,5] hydrogen shift |

---

From CC1=C(OCN)CC=CS1

| product | reaction energy (kJ/mol) | barrier (kJ/mol) | kind |
|---|---|---|---|
| C=N.CC1SC=CCC1=O | 31 ± 3 | 149 ± 3 |  |
| CC1(CN)SC=CCC1=O | -70 ± 3 | 214 ± 3 | [1,3] shift of a group |
| C=C1SC[C@@H]2C[C@]12OCN | 39 ± 3 | 332 ± 3 |  |